Computed barriers and reaction energies (electronic energies, gas phase; reactants and products apart; closed-shell steps only; machine-learned potential, ±0.7 kcal/mol)

reactant: CO[CH:4]=[CH2:3].C[Si](C)(Cl)[CH2:1][Br:2]
product: CO[CH:4]([Br:2])[CH2:3][CH2:1][Si](C)(C)Cl
bonds: broken C1-Br2; formed C1-C3, Br2-C4
barrier: 55.0 kcal/mol
reaction energy: -25.2 kcal/mol

reactant: CO[CH:3]=[CH2:2].C[Si](Cl)(CBr)[CH3:1]
product: CO[C@H:3]([CH2:1][Si@@](C)(Cl)CBr)[CH3:2]
bonds: broken C1-H4; formed C1-C3, H4-C2
barrier: 77.0 kcal/mol
reaction energy: -20.3 kcal/mol

reactant: CO[CH:3]=[CH2:2].C[Si](Cl)(CBr)[CH3:1]
product: CO[C@@H:3]([CH2:1][Si@@](C)(Cl)CBr)[CH3:2]
bonds: broken C1-H4; formed C1-C3, H4-C2
barrier: 82.0 kcal/mol
reaction energy: -21.4 kcal/mol

reactant: C=[CH:2][O:3]C.C[Si](C)(Cl)[CH2:1]Br
product: C=[CH:2][CH:1](Br)[Si](C)(C)Cl.C[OH:3]
bonds: broken C1-H4, C2-O3; formed C1-C2, H4-O3
barrier: 84.5 kcal/mol
reaction energy: -3.8 kcal/mol

reactant: CO[CH:3]=[CH2:2].C[Si](C)(Cl)[CH2:1]Br
product: CO[CH2:3][CH2:2][CH:1](Br)[Si](C)(C)Cl
bonds: broken C1-H4; formed C1-C2, H4-C3
barrier: 87.3 kcal/mol
reaction energy: -19.5 kcal/mol

reactant: C=CO[CH3:3].C[Si:2](C)(Cl)[CH2:1]Br
product: Br[CH3:1].C=CO[CH2:3][Si:2](C)(C)Cl
bonds: broken C1-Si2, C3-H4; formed C1-H4, Si2-C3
barrier: 88.9 kcal/mol
reaction energy: 4.3 kcal/mol